Calculated reactions, lowest barriers found (gas phase, no zero-point energy; relative to separate molecules; products apart, ions in contact; closed-shell steps only)

reaction, reaction energy, barrier (kJ/mol)
ClC1=NCCOC1Cl >> Cl.ClC1=COCC=N1  70 ± 2  198 ± 2
ClC1=NCCOC1Cl >> C/C=N\C(Cl)(Cl)C=O  33 ± 2  311 ± 2
ClC1=NCCOC1Cl >> C=C/N=C(/Cl)C(O)Cl  33 ± 2  311 ± 2
ClC1=NCCOC1Cl >> ClC(Cl)C1=NCCO1  -24 ± 2  348 ± 3
ClC1=NCCOC1Cl >> Cl.ClC1=C=NCCO1  252 ± 2  353 ± 2
CC(=O)OC(CBr)c1cccs1 >> Br/C=C\c1cccs1.CC(=O)O  57 ± 4  217 ± 4
CC(=O)OC(CBr)c1cccs1 >> CC(=O)OC1C=CS/C1=C\CBr  76 ± 4  218 ± 4
CC(=O)OC(CBr)c1cccs1 >> C=C(O)OC(CBr)c1cccs1  117 ± 4  313 ± 4
CC(=O)OC(CBr)c1cccs1 >> CC(=O)O[C@H]1[C@H](Br)[C@]12C=CCS2  136 ± 4  366 ± 4
CC(=O)OC(CBr)c1cccs1 >> CC(=O)OC(=C=C/C=C\S)CBr  213 ± 4  408 ± 4
CC(=O)OC(CN)CC#N >> C[C@]1(O)NC[C@H](CC#N)O1  25 ± 3  183 ± 3
CC(=O)OC(CN)CC#N >> CC(=O)O.N#CC/C=C/N  53 ± 3  231 ± 3
CC(=O)OC(CN)CC#N >> CC(=O)O.N#CC/C=C\N  50 ± 3  236 ± 3
CC(=O)OC(CN)CC#N >> CC(=O)OC1CNC(=N)C1  -21 ± 3  283 ± 3
CC(=O)OC(CN)CC#N >> C=C(O)OC(CN)CC#N  110 ± 3  320 ± 3
CC(=O)OC(CN)CC#N >> C=C=O.N#CCC(O)CN  160 ± 3  325 ± 3
O=COCCc1ccc(F)cc1 >> C=Cc1ccc(F)cc1.O=CO  58 ± 4  226 ± 4
O=COCCc1ccc(F)cc1 >> O[C@H]1OCC=C2C=CC(F)=C[C@@H]21  138 ± 4  421 ± 9
CC(O)C(=N)F.Cc1nc(=O)oo1 >> C/C(=N/C(=O)OC(C)C(=N)F)OO  10 ± 4  152 ± 4
CCC(C)(C)ONC(Cl)(Cl)Cl >> CCC(C)(C)ON=C(Cl)Cl.Cl  0 ± 3  144 ± 3
CCC(C)(C)ONC(Cl)(Cl)Cl >> C=C(C)CC.[O-][NH2+]C(Cl)(Cl)Cl  199 ± 3  208 ± 3
CCC(C)(C)ONC(Cl)(Cl)Cl >> CC=C(C)C.ONC(Cl)(Cl)Cl  80 ± 3  246 ± 3
CCC(C)(C)ONC(Cl)(Cl)Cl >> CCC(C)(C)OCl.N=C(Cl)Cl  44 ± 3  263 ± 9
CCC(C)(C)ONC(Cl)(Cl)Cl >> CCC(C)C.O=NC(Cl)(Cl)Cl  125 ± 3  272 ± 9
CC(=[OH+])F >> CC#[O+].F  -15 ± 1  218 ± 1
CC(=[OH+])F >> FC1C[OH+]1  167 ± 1  302 ± 1
CC(=[OH+])F >> C=C([OH2+])F  156 ± 1  335 ± 1
CC(=[OH+])F >> C=C=[OH+].F  138 ± 1  357 ± 1
CCC(CC)C(=O)C(Cl)ON >> CCC(CC)/C(O)=C/Cl.N=O  138 ± 3  206 ± 3